Calculated relative energies of isomers, kcal/mol (gas phase, no zero-point energy; best shapes found; machine-learned potential, ±0.5 kcal/mol)

C=C(C)P(N)/C=C\C < C=CC1P(N)C1(C)C < C/C=C/C(C)(C)P=N < C=CC(PN)C(=C)C < C=CCC(C)(C)P=N
0.0, 0.5, 2.4, 3.5, 5.8

C=C(C=C=S)OC < CO/C=C/C=C=S < COC1CC1=C=S < C=C=C([S-])/C=[O+]\C < C=[O+][CH-]CC=C=S
0.0, 2.1, 21.5, 42.8, 56.9